Lowest calculated barriers found (gas phase, electronic energies; products apart; closed-shell steps only; machine-learned potential, ±0.6 kcal/mol)

{"reactant": "C[C@@H](N)[C@H](S)[C@H](C)O", "reactions_kcal_mol": [{"product": "C/C=C(/S)C(C)O.N", "reaction_energy": 19.4, "barrier": 72.5, "type": "loss of ammonia"}, {"product": "CC(O)C=S.CCN", "reaction_energy": 28.3, "barrier": 72.8}, {"product": "C=C[C@H](S)[C@H](C)O.N", "reaction_energy": 21.5, "barrier": 78.7, "type": "loss of ammonia"}, {"product": "CC(N)CS.CC=O", "reaction_energy": 18.5, "barrier": 95.8, "type": "loss of acetaldehyde"}]}
{"reactant": "C/C(O)=N\\OC=O", "reactions_kcal_mol": [{"product": "CC(=O)NOC=O", "reaction_energy": -4.6, "barrier": 39.4, "type": "[1,3] hydrogen shift"}, {"product": "C=C(O)N=O.C=O", "reaction_energy": 53.0, "barrier": 85.0, "type": "loss of formaldehyde"}, {"product": "O=CC/C(O)=N\\O", "reaction_energy": 10.3, "barrier": 92.5}]}